Lowest calculated barriers found (electronic energies, gas phase; reactants and products apart; closed-shell steps only; machine-learned potential, ±0.5 kcal/mol)

**C/C(O)=C/CC(=O)O**
  CC(=O)C1CC1(O)O   barrier 32 kcal/mol, energy change +26 kcal/mol
  C=CC(C)O.O=C=O   barrier 56 kcal/mol, energy change +5 kcal/mol  (loss of carbon dioxide)
  CC(=O)CCC(=O)O   barrier 63 kcal/mol, energy change -9 kcal/mol  ([1,3] hydrogen shift)
  C=CC(C)=O.O=CO   barrier 64 kcal/mol, energy change +22 kcal/mol  (loss of formic acid)
  C/C(O)=C/C=C=O.O   barrier 79 kcal/mol, energy change +38 kcal/mol  (loss of water)

**NCC/C(O)=C/c1ccc(C(F)(F)F)cc1**
  NCCC(=O)/C=C1/C=CC(C(F)(F)F)=CC1   barrier 42 kcal/mol, energy change +22 kcal/mol  ([1,5] hydrogen shift)

**C=C(O)CCF**
  CC(=O)CCF   barrier 58 kcal/mol, energy change -11 kcal/mol  ([1,3] hydrogen shift)
  C=CC(=C)O.F   barrier 61 kcal/mol, energy change +10 kcal/mol  (loss of hydrogen fluoride)
  C=C1OC1C.F   barrier 74 kcal/mol, energy change +32 kcal/mol  (loss of hydrogen fluoride)
  C=C1CCO1.F   barrier 74 kcal/mol, energy change +23 kcal/mol  (loss of hydrogen fluoride)
  C#CCCF.O   barrier 82 kcal/mol, energy change +30 kcal/mol  (loss of water)
  C=C=CCF.O   barrier 85 kcal/mol, energy change +31 kcal/mol  (loss of water)
  C=C=O.CCF   barrier 92 kcal/mol, energy change +16 kcal/mol  (loss of ketene)

**N/C(F)=C\C=S**
  N=C(F)/C=C\S   barrier 8 kcal/mol, energy change +2 kcal/mol  ([1,5] hydrogen shift)
  N=C(F)C=C=S.[H][H]   barrier 68 kcal/mol, energy change +41 kcal/mol  (loss of hydrogen)
  NC(F)=C=CS   barrier 70 kcal/mol, energy change +33 kcal/mol  ([1,3] hydrogen shift)
  F.N=C=CC=S   barrier 71 kcal/mol, energy change +29 kcal/mol  (loss of hydrogen fluoride)

**C=CC(=S)C=S.C=NCONC**
  C=CC(=S)CSC/N=C\ONC   barrier 13 kcal/mol, energy change -32 kcal/mol  (addition)
  C=NCONCS/C(C=S)=C\C   barrier 36 kcal/mol, energy change -25 kcal/mol  (addition)

**C/C(O)=C/c1ccc(F)cc1**
  CC(=O)/C=C1/C=CC(F)=CC1   barrier 38 kcal/mol, energy change +19 kcal/mol  ([1,5] hydrogen shift)
  C.O=C=Cc1ccc(F)cc1   barrier 90 kcal/mol, energy change +17 kcal/mol  (loss of methane)